Isomers, calculated energies in kcal/mol (electronic energies, gas phase; best shapes found)

CC(Cl)(C#N)OC(=O)F < CC1(OC(=O)F)N=C1Cl < CC1(Cl)N=C1OC(=O)F < CC(Cl)=C=NOC(=O)F
0.0, 28.3 ± 0.6, 32.5 ± 0.6, 57.0 ± 0.6

NC1=C(/N=C/Cl)CC=C1 < N=C1C=CC=C1NCCl < NC1=CCC=C1/N=C\Cl < N=C1CC=C/C1=N\CCl < C=NC1=C(N)C=CC1Cl < NC1=CC=C/C1=N\CCl < NC1=C2C(C=C1)N2CCl
0.0, 2.0 ± 0.6, 2.1 ± 0.6, 2.6 ± 0.6, 4.9 ± 0.6, 5.5 ± 0.6, 60.9 ± 0.6

C#CC(=N)/C(C)=C/C < C#C/C(N)=C(/C)C=C < CC1=CCC=C=C1N < C=C=C(C)C(N)=C=C
0.0, 1.7 ± 0.6, 8.5 ± 0.6, 16.6 ± 0.6

N/C=C1/CC(=O)CC1Cl < N=C[C@H]1CC(=O)C[C@@H]1Cl < N/C=C1/C=C(O)CC1Cl < C/C(=C/N)C(Cl)C=C=O < N=C[C@]12C[C@@]1(O)C[C@H]2Cl < C=C([O-])C/C(C=[NH2+])=C\Cl
0.0, 0.2 ± 0.6, 6.3 ± 0.6, 22.1 ± 0.6, 38.4 ± 0.7, 65.7 ± 2.1

C=N[C@]1(C)C(C)=NC[C@@H]1CC < C=C(CC)C1(C)NCNC1=C < C=N[C@]1(C)/C(=C\C)CN[C@@H]1C < C=NC(C)(C(=C)CC)C(C)=N
0.0, 10.3 ± 0.8, 12.6 ± 0.8, 18.4 ± 0.8

CCOC(=P)C(C)Cl < CC(Cl)C(=P)CCO < C[C@H](Cl)[C@]1(P)CCO1
0.0, 0.3 ± 0.6, 9.0 ± 0.6

CCC(=N)OCBF < CCC1=[NH+]C(F)[BH2-]O1 < BC(F)OC(=N)CC
0.0, 9.3 ± 0.6, 54.0 ± 0.6

CC1OC(=O)C(=O)N(C)S1 < CN1S[C@H]2C[C@]1(O)C(=O)O2 < CNSC1CC(=O)C(=O)O1 < CN1SC(O[C]O)CC1=O < C=NSC1CC(O)=C(O)O1 < CN1S[C@H]2C[C@@]13O[C@]3(O)O2
0.0, 6.1 ± 0.7, 6.4 ± 0.7, 35.4 ± 0.7, 37.9 ± 0.7, 76.3 ± 0.7

CN(C)C1=C(CN)CC(=O)S1 < CN(C)C(=S)/C(=C\C=O)CN < CN(C)/C(S)=C(/C=C=O)CN < CN(C)/C([S-])=C1\C[NH2+]C(=O)C1 < CN(C)C1=C2CNC(O)(C2)S1
0.0, 9.5 ± 0.8, 27.3 ± 0.8, 41.7 ± 0.8, 43.5 ± 0.8

CCC(C=O)OC < CO[C@H]1CC[C@H]1O < C=[O+][CH-]C(O)CC
0.0, 11.1 ± 0.3, 56.2 ± 0.3